Loss of carbon monoxide: 7 computed examples (gas phase, electronic energies; closed-shell steps only)

barrier in kcal/mol
O=COC1C(=S)OCN1Br | OC1C(=S)OCN1Br.[C-]#[O+] | 64.0 ± 0.7
C=C=CC(C)(C)C(=O)F | C=C=CC(C)(C)F.[C-]#[O+] | 93.9 ± 0.6
CNN1C(=O)[SiH2]C1F | CN/N=C/[SiH2]F.[C-]#[O+] | 28.0 ± 0.6
N#CC12C[B-]1(C#[O+])ON2 | C=[B-]1O[NH+]=C1C#N.[C-]#[O+] | 30.9 ± 0.6
C=C1C(=C)C(O)C1=O | C=CC(=C)C=O.[C-]#[O+] | 69.1 ± 0.3
N#C[Si]1(C(=S)Br)CCC1=O | C=C[SiH](C#N)C(=S)Br.[C-]#[O+] | 68.7 ± 0.7
CCC1N=CP(C)C1=C=O | CCC1=NC=P(C)=C1.[C-]#[O+] | 70.9 ± 2.1